Calculated reactions (gas phase, electronic energies; relative to separate molecules; ±3 kJ/mol)

CC(C)=N[CH:1]1N[CH2:2]1>>CC(C)=N[CH-:1][NH+]=[CH2:2]
broken C1–C2
barrier 187 kJ/mol, ΔE +58 kJ/mol

C[C:1](C)=N[CH:2]1[CH2:3][NH:4]1>>C[CH:1](C)/N=[CH:2]\[CH:3]=[NH:4]
broken C2–N4, C3–H5; formed C1–H5
barrier 203 kJ/mol, ΔE -39 kJ/mol

CC([CH3:1])=[N:2]C1CN1>>CC(=[CH2:1])[NH:2]C1CN1
broken C1–H3; formed N2–H3
barrier 280 kJ/mol, ΔE +17 kJ/mol

C[C:1](C)=C[O:2][CH2:3]/N=[CH:4]/NO>>C[C:1](C)(C=[O:2])[CH:4](N=[CH2:3])NO
broken O2–C3; formed C1–C4
barrier 128 kJ/mol, ΔE -29 kJ/mol

CC([CH3:1])=[CH:2]OC/[N:3]=[CH:4]/NO>>CC(=[CH2:1])[C@@H:2]1OC[NH:3][C@@H:4]1NO
broken C1–H5; formed C2–C4, N3–H5
barrier 196 kJ/mol, ΔE -11 kJ/mol

CC(C)=COC/[N:1]=C/[NH:2]O>>CC(C)=COC[NH:1]/C=[N:2]/O
broken N2–H3; formed N1–H3
barrier 206 kJ/mol, ΔE -24 kJ/mol

CC(C)=COC/N=[CH:1]/[NH:2]O>>CC(C)=COC/N=[C-:1]/[NH2+:2]O
broken C1–H3; formed N2–H3
barrier 338 kJ/mol, ΔE +186 kJ/mol

CC1C[PH:3]C1=[S:4].S=C1CC[C:2]1=[CH2:1]>>C[C@H]1C[P:3]=C1[S:4][CH2:1][C@H:2]1CCC1=S
broken P3–H5; formed C1–S4, C2–H5
barrier 55 kJ/mol, ΔE -113 kJ/mol

C1CC(=[S:2])C1=[CH2:1].CC1C[PH:3]C1=S>>CC1C[P:3]([CH2:1]C2=C([SH:2])CC2)C1=S
broken P3–H4; formed C1–P3, S2–H4
barrier 86 kJ/mol, ΔE -108 kJ/mol

C=C1C[CH2:1][C:2]1=S.CC1C[PH:3]C1=S>>C=C(C[CH3:1])[C:2](=S)[P:3]1CC(C)C1=S
broken C1–C2, P3–H4; formed C1–H4, C2–P3
barrier 193 kJ/mol, ΔE -152 kJ/mol

C=[C:1]1CC[C:2]1=S.CC1C[PH:3]C1=S>>C=[CH:1]CC[C:2](=S)[P:3]1CC(C)C1=S
broken C1–C2, P3–H4; formed C1–H4, C2–P3
barrier 201 kJ/mol, ΔE -131 kJ/mol

OC(CCl)[C:3]#[N:2].OC(O)(CS)[OH:1]>>OC(CCl)[C:3]([O:1]C(O)(O)CS)=[NH:2]
broken O1–H4; formed O1–C3, H4–N2
barrier 213 kJ/mol, ΔE -47 kJ/mol